Easiest reactions found, calculated (gas phase, electronic energies; products apart; closed-shell steps only)

CSC1OC(=C=O)CCS1
* CSC1SCCC(=O)C1=O, energy change -26 ± 1 kcal/mol, barrier 55 ± 2 kcal/mol  ([1,3] shift of a group)
* O=C[C@]12CCS[C@H](O1)SC2, energy change -30 ± 1 kcal/mol, barrier 59 ± 1 kcal/mol
* CSC(=O)SCCC#CO, energy change +4 ± 1 kcal/mol, barrier 72 ± 1 kcal/mol
* CSC(O)SCC=C=C=O, energy change +16 ± 1 kcal/mol, barrier 83 ± 1 kcal/mol

---

N=C1C(=S)C=C[B-]12C1C[S+]12
* C=CSB1C=CC(=S)C1=N, energy change -13 ± 1 kcal/mol, barrier 29 ± 1 kcal/mol
* N=C1C(=S)C=CB2SCC21, energy change -17 ± 1 kcal/mol, barrier 44 ± 1 kcal/mol
* N=C1B2SCC2C=CC1=S, energy change -6 ± 1 kcal/mol, barrier 48 ± 1 kcal/mol
* N=C1B(/C=C\S)C=CC1=S, energy change +5 ± 1 kcal/mol, barrier 60 ± 2 kcal/mol
* [S-]C1=C=[NH+]B(C2CS2)C=C1, energy change +20 ± 2 kcal/mol, barrier 63 ± 2 kcal/mol
* S=C1C=C[B-]2(N=C1)C1C[S+]12, energy change -14 ± 1 kcal/mol, barrier 92 ± 2 kcal/mol

---

CC1(C)CC=C=CO1
* C#CC=C.CC(C)=O, energy change -3 ± 1 kcal/mol, barrier 37 ± 1 kcal/mol  (retro-[4+2] cycloaddition)
* C=C(C)CC=C=CO, energy change -11 ± 1 kcal/mol, barrier 55 ± 2 kcal/mol